[R]CC(=O)ON=C[Si](C)(C)C: computed barriers for 6 substituents R (gas phase, electronic energies; lowest routes found; from a machine-learned potential, ±0.9 kcal/mol)

R = methoxycarbonyl: COC(=O)CC(=O)O/N=C/[Si](C)(C)C → COC(=O)CC(=O)O.C[Si](C)(C)C#N

barrier, kcal/mol
C[Si](C)(C)/C=N/OC(=O)CC#N → C[Si](C)(C)C#N.N#CCC(=O)O: 20.6
COC(=O)CC(=O)O/N=C/[Si](C)(C)C → COC(=O)CC(=O)O.C[Si](C)(C)C#N: 21.5
C[Si](C)(C)/C=N/OC(=O)CC1CO1 → C[Si](C)(C)C#N.O=C(O)CC1CO1: 22.2
CC(=O)O/N=C/[Si](C)(C)C → CC(=O)O.C[Si](C)(C)C#N: 22.3
C[Si](C)(C)/C=N/OC(=O)CB(O)O → C[Si](C)(C)C#N.O=C(O)CB(O)O: 23.1
C=C(C)CC(=O)O/N=C/[Si](C)(C)C → C=C(C)CC(=O)O.C[Si](C)(C)C#N: 23.5